Calculated reaction path (gas phase, no zero-point energy; ±2 kJ/mol)

C=C1COC/C(=N\S)C1 → C=C1COC/C(=[NH+]\[S-])C1 ([1,2] hydrogen shift)

18
reactant, positions in Å
C 0.747 0.831 2.306
C 0.046 0.192 1.373
C 0.036 -1.318 1.245
O -0.751 -1.739 0.142
C -0.292 -1.172 -1.064
C -0.361 0.334 -1.018
N -0.066 1.124 -1.977
S 0.424 0.392 -3.441
C -0.762 0.894 0.317
H 1.335 0.295 3.039
H 0.745 1.911 2.361
H -0.410 -1.782 2.122
H 1.059 -1.696 1.136
H 0.740 -1.481 -1.281
H -0.929 -1.553 -1.864
H 0.591 1.551 -4.082
H -0.606 1.969 0.333
H -1.824 0.683 0.475

18
transition state, 201 kJ/mol above the reactant
C 0.834 0.897 2.207
C 0.115 0.241 1.301
C 0.064 -1.273 1.237
O -0.767 -1.724 0.182
C -0.324 -1.225 -1.060
C -0.400 0.271 -1.080
N -0.235 0.947 -2.152
S 0.268 0.202 -3.702
C -0.695 0.928 0.234
H 1.407 0.370 2.959
H 0.864 1.977 2.227
H -0.361 -1.686 2.149
H 1.075 -1.678 1.111
H 0.706 -1.537 -1.279
H -0.962 -1.644 -1.840
H 0.385 1.588 -3.005
H -0.490 1.995 0.188
H -1.760 0.785 0.446

18
product, +17 kJ/mol relative to the reactant
C 0.870 0.948 2.139
C 0.157 0.269 1.245
C 0.083 -1.246 1.220
O -0.801 -1.706 0.213
C -0.385 -1.287 -1.068
C -0.355 0.202 -1.129
N -0.053 0.796 -2.239
S 0.303 0.066 -3.726
C -0.629 0.934 0.143
H 1.422 0.442 2.919
H 0.917 2.027 2.116
H -0.304 -1.631 2.160
H 1.082 -1.667 1.057
H 0.607 -1.680 -1.333
H -1.087 -1.680 -1.804
H -0.028 1.809 -2.216
H -0.380 1.991 0.062
H -1.697 0.847 0.364

Changing bonds at start, saddle and product (Å; atoms numbered as listed): S8–H16 1.33, 1.56, 2.33; N7–H16 2.25, 1.23, 1.01


COC1=C(S)OCC1 → COC(=C=S)CCO

16
reactant, positions in Å
C -0.642 2.355 -0.464
O -1.151 1.187 0.161
C -0.413 0.061 0.087
C 0.743 -0.267 -0.517
S 1.790 0.580 -1.625
O 1.082 -1.599 -0.316
C 0.242 -2.059 0.760
C -0.987 -1.160 0.743
H -1.377 3.131 -0.277
H -0.525 2.205 -1.536
H 0.319 2.638 -0.037
H 2.922 0.352 -0.945
H 0.792 -1.935 1.695
H 0.039 -3.112 0.591
H -1.806 -1.564 0.143
H -1.364 -0.950 1.741

16
transition state, 171 kJ/mol above the reactant
C -0.880 2.357 -0.515
O -1.285 1.187 0.190
C -0.459 0.131 0.037
C 0.696 0.022 -0.630
S 2.096 0.732 -1.336
O 1.142 -1.382 -0.476
C 0.519 -1.874 0.755
C -0.824 -1.154 0.729
H -1.654 3.096 -0.343
H -0.791 2.142 -1.581
H 0.078 2.718 -0.144
H 2.197 -0.925 -0.681
H 1.133 -1.552 1.594
H 0.473 -2.956 0.689
H -1.581 -1.719 0.182
H -1.195 -0.962 1.735

16
product, +59 kJ/mol relative to the reactant
C -1.410 2.301 -0.647
O -1.465 1.042 0.003
C -0.283 0.353 0.024
C 0.844 0.801 -0.498
S 2.202 1.273 -1.116
O 1.106 -2.255 -0.563
C 0.857 -1.790 0.755
C -0.409 -0.965 0.725
H -2.417 2.704 -0.614
H -1.088 2.187 -1.684
H -0.723 2.973 -0.130
H 1.981 -2.644 -0.592
H 1.692 -1.183 1.120
H 0.719 -2.629 1.441
H -1.198 -1.539 0.233
H -0.739 -0.769 1.749

Bond lengths, start to saddle to product (Å; atoms in order): C4–O6 1.39, 1.48, 3.07; S5–H12 1.34, 1.78, 3.96; O6–H12 2.76, 1.17, 0.96


C/C=C/COCNC → C=CCC.CNC=O

21
reactant, positions in Å
C 0.278 3.137 0.323
C -0.581 2.055 -0.250
C -0.912 0.931 0.385
C -1.812 -0.104 -0.211
O -1.290 -1.426 -0.204
C -0.082 -1.572 -0.909
N 1.058 -1.332 -0.059
C 1.325 -2.438 0.847
H -0.273 4.074 0.402
H 0.639 2.866 1.314
H 1.141 3.327 -0.316
H -0.959 2.211 -1.257
H -0.535 0.737 1.383
H -2.738 -0.175 0.360
H -2.066 0.185 -1.237
H -0.039 -0.875 -1.751
H -0.105 -2.599 -1.295
H 1.868 -1.121 -0.623
H 2.192 -2.206 1.462
H 0.468 -2.564 1.505
H 1.502 -3.391 0.333

21
transition state, 190 kJ/mol above the reactant
C 0.542 2.499 -0.371
C -0.589 1.527 -0.556
C -1.399 1.116 0.508
C -2.285 0.088 0.254
O -1.081 -1.388 -0.169
C 0.075 -1.012 -0.604
N 1.163 -1.102 0.336
C 1.337 -2.446 0.882
H 0.181 3.522 -0.488
H 0.975 2.398 0.622
H 1.327 2.342 -1.108
H -1.047 1.515 -1.542
H -1.051 1.281 1.520
H -2.812 -0.398 1.060
H -2.739 0.008 -0.723
H 0.026 0.260 -0.776
H 0.301 -1.321 -1.638
H 2.017 -0.797 -0.114
H 2.182 -2.447 1.568
H 0.443 -2.720 1.432
H 1.512 -3.205 0.110

21
product, -70 kJ/mol relative to the reactant
C 0.594 3.188 -0.386
C 0.246 1.708 -0.528
C -0.665 1.239 0.563
C -1.876 0.720 0.371
O -1.270 -3.060 -0.892
C -0.407 -2.208 -0.963
N 0.654 -2.134 -0.131
C 0.749 -3.009 1.020
H -0.304 3.800 -0.456
H 1.055 3.385 0.582
H 1.287 3.506 -1.163
H -0.223 1.523 -1.496
H -0.301 1.364 1.578
H -2.496 0.417 1.202
H -2.280 0.581 -0.623
H 1.175 1.129 -0.507
H -0.405 -1.421 -1.730
H 1.219 -1.308 -0.175
H 1.627 -2.736 1.596
H -0.139 -2.925 1.644
H 0.840 -4.043 0.698

Changing bonds at start, saddle and product (Å; atoms numbered as listed): C4–O5 1.42, 1.95, 4.03; C6–H16 1.09, 1.28, 3.72; C2–H16 3.34, 1.43, 1.09